Isomers, calculated energies in kcal/mol (electronic energies, gas phase; best shapes found)

C=c1nc(N)/c(=C(/C)Cl)s1  0.0
C=c1[nH]c(=N)/c(=C(/C)Cl)s1  6.6 ± 0.7
C=C1NC(N)=C(C(=C)Cl)S1  15.6 ± 0.7
C=C(N=C=N)S/C=C(\C)Cl  30.0 ± 0.7
CC(Cl)=C=C(N)/N=C1/CS1  52.6 ± 0.7

---

CC1CC(=O)CC1=N  0.0
C=C1CC(C)C(=N)O1  6.3 ± 0.6
C=C(O)CC(C)C#N  8.5 ± 0.6
C=C1CC(C)=C(N)O1  16.2 ± 0.6
C=C=CC(C)C(N)=O  18.8 ± 0.6
CC(=O)CC(C)=C=N  24.3 ± 0.6
C=C(O)CC(C)=C=N  35.7 ± 0.6

---

[C-]#[N+]/C(C)=C(/N)[SiH](C)OC  0.0
COC1=NC(C)=C(N)[SiH]1C  10.8 ± 0.7
COC1(C)N=C(C)C(N)=[SiH]1  48.0 ± 0.7

---

C=C(C)C=C=COCOC  0.0
C=C(C)CC#COCOC  10.4 ± 0.4
C=C(C)/C=C\[C]OCOC  27.9 ± 0.4
COCOC1=C2CC2(C)C1  36.6 ± 0.4

---

CC1(C)SN[SiH2]C1=S  0.0
CC1(C)SN[SiH]=C1S  27.1 ± 0.6
CC1(C)SN2[SiH2]C21S  42.7 ± 0.6
CC1(C)S[NH+]=[SiH]C1[S-]  44.9 ± 2.1
CC1(C)[SH+]N[SiH]=C1[S-]  52.0 ± 0.6

---

C#CB(P)C#CC  0.0
C=C1PB1C#CC  7.2 ± 0.5
C#CB1P/C1=C/C  9.4 ± 0.5
C=C=C1B(P)C1=C  28.2 ± 0.5